Computed activation energies (gas phase, electronic energies)

**CS[C@]1(C)[C@@H]2SNN21**
1. CSC1(C)C=[S+]N[N-]1; barrier 43 ± 2 kJ/mol
2. C/[S+]=C(C)/N=C/S[NH-]; barrier 137 ± 9 kJ/mol

**CCC(O)=C=NC(F)F**
1. CCC(=O)/C=N/C(F)F; barrier 181 ± 3 kJ/mol
2. OC1(/C=N\C(F)F)CC1; barrier 199 ± 3 kJ/mol
3. CCC(=O)/C=N\C(F)F; barrier 215 ± 3 kJ/mol
4. CCC=O.[C-]#[N+]C(F)F; barrier 282 ± 3 kJ/mol
5. CC=C=C=NC(F)F.O; barrier 342 ± 3 kJ/mol